Computed barriers for different R in [R]C1C=CCC1 with ammonia (addition) (gas phase, electronic energies; relative to separate molecules; closed-shell steps only; lowest routes found; ±0.6 kcal/mol)

R = methyl: CC1C=CCC1.N → C[C@@H]1CCC[C@H]1N

| R | barrier (kcal/mol) | reaction energy (kcal/mol) |
|---|---|---|
| methyl | 60 | -14 |
| H | 58 | -14 |
| phenyl | 60 | -14 |
| trifluoromethyl | 59 | -15 |
| acetoxy | 59 | -16 |
| cyanomethyl | 57 | -15 |
| formyl | 59 | -14 |
| hydroxy | 60 | -15 |